Calculated reaction energies (electronic energies, gas phase; products apart; ±0.4 kcal/mol)

reaction, reaction energy (kcal/mol)
C=C(OC)C(=C)C(C)O -> COC1=C(C(C)O)CC1 | 7.2
C=C(OC)C(=C)C(C)O -> C=C1[C@@H](C)O[C@@]1(C)OC | 4.7
C=C(OC)C(=C)C(C)O -> C=C=C(C)C(C)O.C=O | 25.3
C=C(OC)C(=C)C(C)O -> C=CC(=C)OC.CC=O | 12.3